Retro-[4+2] cycloaddition, calculated (gas phase, electronic energies; products apart; closed-shell steps only)

barrier, reaction energy in kcal/mol
OC1C=C=NS[SiH2]1>>N#C/C=C/O.[SiH2]=S  4.9 ± 0.5  -21.8 ± 0.5
CC1(Cl)CSC=C=N1>>C=C(C)Cl.N#CC=S  19.7 ± 0.6  -3.9 ± 0.6
N=CC1=C(F)CCNO1>>C=C(F)C(=O)C=N.C=N  26.0 ± 0.6  -5.8 ± 0.6
S/N=C1\CC12C=C=CCO2>>C#CC=C.O=C1C/C1=N\S  34.6 ± 0.7  +9.7 ± 0.7
CC1C=CNCO1>>C/C=C/C=N.C=O  39.3 ± 0.5  +25.0 ± 0.5
CC1=CCNC(C)S1>>C=CC(C)=S.CC=N  40.9 ± 0.6  +31.1 ± 0.6
BrCC1=NCCCO1>>C=C.C=NC(=O)CBr  51.4 ± 0.6  +33.7 ± 0.6
O=C1CSC=CO1>>C=C=O.O=CC=S  57.9 ± 0.5  +43.8 ± 0.5
CC1CC=NNC1>>C=CC.C=CN=N  64.1 ± 0.5  +45.0 ± 0.5
C[C@H]1ON=CC[C@@H]1O>>C/C=C/O.C=CN=O  64.5 ± 0.6  +48.2 ± 2.1
CC1CCC=NO1>>C=CC.C=CN=O  65.1 ± 0.5  +50.1 ± 0.5
ClC1=NOCCC1>>C=C.C=C(Cl)N=O  65.7 ± 0.5  +49.7 ± 0.5